Calculated reactions, lowest barriers found (electronic energies, gas phase; relative to separate molecules; ±0.03 eV)

C=CCC(N)P.NCN1OP1

| product | reaction energy (eV) | barrier (eV) |
|---|---|---|
| C[C@H](C[C@@H](N)P)NCN1OP1 | -0.84 | 2.31 |